Lowest calculated barriers found (gas phase, no zero-point energy; closed-shell steps only; from a machine-learned potential, ±0.6 kcal/mol)

**C=CC(N/C=C/COC)C(=O)O**

| product | barrier (kcal/mol) | reaction energy (kcal/mol) | kind |
|---|---|---|---|
| C=CC(/N=C/CCOC)C(=O)O | 65 | -3 | [1,3] hydrogen shift |
| COC/C=C/NC1CCOC1=O | 80 | -10 |  |

**CC(=O)C(O)=C=C=O**

| product | barrier (kcal/mol) | reaction energy (kcal/mol) | kind |
|---|---|---|---|
| CC1(O)C(=O)C1=C=O | 33 | +25 |  |
| CC(=O)C(=O)C=C=O | 37 | -20 | [1,3] hydrogen shift |